Computed reactant, transition state and product (electronic energies, gas phase; ±3 kJ/mol)

CCN(C)C(F)CC#N → CCN(C)/C=C\C#N.F (loss of hydrogen fluoride)

Start (Å)
C -1.67 1.95 0.05
C -1.02 0.88 -0.81
N -0.02 0.11 -0.07
C 1.23 0.83 0.12
C 0.11 -1.21 -0.53
F 0.67 -1.28 -1.83
C 1.02 -2.09 0.33
C 0.60 -2.13 1.72
N 0.26 -2.18 2.83
H -2.13 1.50 0.93
H -0.95 2.70 0.39
H -2.44 2.47 -0.52
H -0.57 1.33 -1.70
H -1.78 0.19 -1.15
H 1.83 0.36 0.90
H 1.81 0.91 -0.80
H 1.00 1.84 0.47
H -0.88 -1.65 -0.61
H 2.04 -1.73 0.27
H 1.01 -3.09 -0.09

Saddle point (Å), 158 kJ/mol above the start
C -2.17 1.39 -0.24
C -0.95 0.91 -1.00
N -0.00 0.22 -0.12
C 1.09 1.04 0.39
C -0.02 -1.07 -0.08
F 1.32 -1.59 -1.80
C 0.90 -2.00 0.57
C 1.62 -1.60 1.76
N 2.20 -1.30 2.71
H -2.72 0.55 0.18
H -1.88 2.05 0.58
H -2.83 1.94 -0.90
H -0.41 1.74 -1.46
H -1.22 0.22 -1.80
H 1.53 0.62 1.28
H 1.85 1.11 -0.40
H 0.71 2.03 0.61
H -0.83 -1.53 -0.64
H 1.52 -2.05 -0.45
H 0.43 -2.96 0.71

Product (Å), 21 kJ/mol from the start
C -2.21 1.53 -0.14
C -1.12 0.79 -0.91
N -0.18 0.11 -0.03
C 0.82 0.93 0.64
C -0.09 -1.22 -0.05
F 2.29 -1.02 -1.93
C 0.80 -2.06 0.56
C 1.81 -1.71 1.49
N 2.65 -1.47 2.26
H -2.79 0.83 0.46
H -1.78 2.27 0.53
H -2.87 2.04 -0.83
H -0.56 1.49 -1.54
H -1.56 0.05 -1.57
H 0.90 0.67 1.69
H 1.79 0.81 0.17
H 0.52 1.97 0.57
H -0.84 -1.70 -0.67
H 1.92 -1.49 -1.22
H 0.64 -3.12 0.42

Changing bonds at start, saddle and product (Å; atoms numbered as listed): C5-F6 1.42, 2.25, 3.04; C7-H19 1.09, 1.20, 2.19; F6-H19 2.54, 1.44, 0.93


C[C@H](Br)[C@](C)(Cl)C#CO → CC(=C=C=O)C(C)Br.Cl (loss of hydrogen chloride)

Start (Å)
C -2.09 -0.84 0.56
C -1.10 0.23 0.16
Br -1.48 0.77 -1.69
C 0.38 -0.16 0.27
C 0.75 -1.44 -0.48
Cl 0.67 -0.46 2.04
C 1.25 0.95 -0.12
C 1.98 1.85 -0.43
O 2.75 2.82 -0.86
H -2.03 -1.70 -0.10
H -1.91 -1.15 1.58
H -3.10 -0.44 0.49
H -1.25 1.14 0.73
H 0.56 -1.30 -1.54
H 1.80 -1.65 -0.32
H 0.16 -2.27 -0.11
H 3.17 3.25 -0.11

Saddle point (Å), 154 kJ/mol above the start
C -1.87 -0.64 0.61
C -1.10 0.38 -0.19
Br -1.91 0.53 -1.99
C 0.33 0.08 -0.53
C 0.75 -1.33 -0.73
Cl 1.03 0.23 1.96
C 1.13 1.12 -0.99
C 1.98 1.71 -0.32
O 2.70 2.17 0.61
H -1.90 -1.60 0.10
H -1.39 -0.76 1.58
H -2.89 -0.29 0.75
H -1.17 1.38 0.22
H 0.34 -1.65 -1.70
H 1.83 -1.40 -0.78
H 0.36 -1.98 0.05
H 2.29 1.65 1.40

Product (Å), -30 kJ/mol from the start
C -2.49 -0.27 0.13
C -1.48 0.64 -0.54
Br -1.74 0.55 -2.49
C -0.04 0.29 -0.27
C 0.39 -1.13 -0.44
Cl 4.40 -1.05 1.48
C 0.77 1.26 0.17
C 1.98 1.50 0.55
O 3.01 1.92 0.94
H -2.37 -1.30 -0.20
H -2.36 -0.24 1.22
H -3.50 0.05 -0.11
H -1.64 1.68 -0.30
H 0.07 -1.51 -1.42
H 1.47 -1.23 -0.35
H -0.08 -1.76 0.32
H 4.13 0.20 1.35

Changing bonds at start, saddle and product (Å; atoms numbered as listed): C4-Cl6 1.83, 2.60, 4.95; O9-H17 0.96, 1.04, 2.09; Cl6-H17 4.96, 1.98, 1.28


NC(CC=O)c1ccc(F)cc1 → C=CO.N=Cc1ccc(F)cc1

Start (Å)
C -0.76 0.12 0.86
C -0.56 1.64 1.02
N -0.44 -0.65 2.07
C 0.05 -0.40 -0.30
C 1.44 -0.26 -0.33
C 2.18 -0.73 -1.40
C 1.52 -1.34 -2.45
F 2.23 -1.80 -3.49
C 0.14 -1.50 -2.46
C -0.58 -1.02 -1.38
C -1.53 2.17 2.03
O -1.25 2.40 3.19
H -1.81 -0.06 0.64
H 0.46 1.86 1.35
H -0.74 2.13 0.06
H -0.85 -0.21 2.89
H 0.56 -0.66 2.21
H 1.95 0.22 0.49
H 3.26 -0.63 -1.44
H -0.33 -1.98 -3.30
H -1.66 -1.15 -1.36
H -2.57 2.29 1.67

Saddle point (Å), 156 kJ/mol above the start
C -0.73 -0.29 1.01
C -0.79 2.18 0.63
N -0.32 -0.25 2.25
C 0.10 -0.66 -0.14
C 1.49 -0.57 -0.11
C 2.25 -0.96 -1.21
C 1.59 -1.44 -2.33
F 2.32 -1.81 -3.39
C 0.21 -1.54 -2.40
C -0.53 -1.14 -1.29
C -1.62 2.21 1.72
O -1.27 1.89 2.92
H -1.80 -0.29 0.85
H 0.28 2.09 0.75
H -1.17 2.45 -0.34
H -0.80 0.62 2.81
H 0.69 -0.28 2.36
H 2.00 -0.18 0.75
H 3.33 -0.88 -1.21
H -0.26 -1.92 -3.29
H -1.61 -1.21 -1.32
H -2.68 2.41 1.54

Product (Å), 61 kJ/mol from the start
C -0.23 -0.08 0.60
C -1.87 3.26 1.13
N 0.14 0.43 1.70
C 0.58 -0.85 -0.37
C 1.96 -0.99 -0.25
C 2.68 -1.72 -1.18
C 1.99 -2.32 -2.23
F 2.68 -3.03 -3.13
C 0.62 -2.20 -2.38
C -0.08 -1.45 -1.44
C -2.59 2.61 2.06
O -2.21 1.53 2.77
H -1.27 0.06 0.32
H -0.87 2.96 0.87
H -2.30 4.12 0.64
H -1.31 1.25 2.51
H 1.13 0.25 1.91
H 2.50 -0.51 0.56
H 3.75 -1.84 -1.11
H 0.13 -2.67 -3.21
H -1.15 -1.34 -1.54
H -3.59 2.93 2.32

Bond lengths, start to saddle to product (Å; atoms in order): C1-C2 1.55, 2.50, 3.76; N3-H16 1.01, 1.14, 1.85; O12-H16 2.66, 1.37, 0.98